Substituent effects on [R]NC(=O)N[Si](C)(C)C ([1,3] hydrogen shift), computed (electronic energies, gas phase; closed-shell steps only; lowest routes found; machine-learned potential, ±3 kJ/mol)

R = difluoromethyl: C[Si](C)(C)NC(=O)NC(F)F → C[Si](C)(C)/N=C(/O)NC(F)F

barrier relative to R = H, reaction energy (kJ/mol)
R = H, 0, 67
R = methoxymethyl, 10, 79
R = hydroxy, 17, 74
R = difluoromethyl, 5, 73
R = formyl, 47, 101
(R = H: 190 kJ/mol)